Computed reactions, easiest found (gas phase, electronic energies; reactants and products apart; closed-shell steps only)

# C/C=C(/C)CC.NC(=S)c1ccno1
  C=C[C@](C)(CC)S[C@@H](N)c1ccno1   Ea = 34.6 ± 1.0 kcal/mol, energy change +1.7 ± 1.0 kcal/mol
  CC[C@H](C)[C@H](C)NC(=S)c1ccno1   Ea = 62.8 ± 1.0 kcal/mol, energy change -17.2 ± 1.0 kcal/mol

# CC#C/C(O)=C/C(=O)CF
  CC#CC(=O)/C=C(\O)CF   Ea = 3.8 ± 0.7 kcal/mol, energy change +0.6 ± 0.7 kcal/mol
  C=C=C=C(O)CC(=O)CF   Ea = 70.1 ± 0.7 kcal/mol, energy change +23.7 ± 0.7 kcal/mol
  C/C=C1/O/C1=C\C(=O)CF   Ea = 75.5 ± 0.7 kcal/mol, energy change +30.8 ± 0.7 kcal/mol
  CC#CC(O)=C=C(O)CF   Ea = 77.3 ± 0.7 kcal/mol, energy change +38.4 ± 0.7 kcal/mol

# C[C@H]1C[C@]12C[C@@]2(C)S
  CC(=S)[C@]1(C)C[C@@H]1C   Ea = 56.5 ± 0.6 kcal/mol, energy change -18.2 ± 0.6 kcal/mol
  CC(=S)C[C@H]1C[C@@H]1C   Ea = 57.1 ± 0.6 kcal/mol, energy change -16.0 ± 0.6 kcal/mol
  C=C1[C@H](C)C[C@@]1(C)S   Ea = 66.1 ± 2.1 kcal/mol, energy change -15.8 ± 0.6 kcal/mol
  C=C1C[C@]12C[C@@H]2C.S   Ea = 76.3 ± 0.7 kcal/mol, energy change +33.0 ± 0.6 kcal/mol
  CC1=C[C@]12C[C@@H]2C.S   Ea = 83.3 ± 2.1 kcal/mol, energy change +46.6 ± 0.6 kcal/mol

# O=C(/C=C\O)Cc1ccc(C(F)(F)F)cc1
  OC=C=C1CC2=CC=C(C(F)(F)F)CC2O1   Ea = 122.2 ± 1.1 kcal/mol, energy change +60.6 ± 1.1 kcal/mol

# C[C@H](O)O[C@H](N)C(=N)C(=N)F
  CC=O.N=C(F)C(=N)C(N)O   Ea = 49.6 ± 0.8 kcal/mol, energy change +14.3 ± 0.8 kcal/mol
  CC(O)O.N=CC(=N)C(=N)F   Ea = 62.3 ± 0.8 kcal/mol, energy change +17.4 ± 0.8 kcal/mol

# C[N+](C)=C[C@H]([C@@H]1CO1)[N+](=O)[O-]
  C/N=C/[C@H]([C@@H]1CO1)[N+](=O)OC   Ea = 74.0 ± 0.8 kcal/mol, energy change +26.6 ± 0.8 kcal/mol

# C/C=C(\N=N\CO)C(F)[SiH3]
  C=C/C(=N\NCO)C(F)[SiH3]   Ea = 31.1 ± 0.7 kcal/mol, energy change -1.1 ± 0.7 kcal/mol
  C[C@H]1C([C@@H](F)[SiH3])=NN1CO   Ea = 40.9 ± 0.7 kcal/mol, energy change +7.9 ± 0.7 kcal/mol
  CCC1=NN(CO)[SiH2]C1F   Ea = 57.4 ± 0.7 kcal/mol, energy change -36.4 ± 0.7 kcal/mol
  C/C=C(\N/N=C/O)C(F)[SiH3]   Ea = 66.0 ± 0.7 kcal/mol, energy change -2.9 ± 0.7 kcal/mol
  C=N/N=C(/[C@@H](F)[SiH3])[C@H](C)O   Ea = 86.1 ± 2.1 kcal/mol, energy change -2.0 ± 0.7 kcal/mol

# NC(O)C(=O)C1(Br)CC1
  N.O=CC(=O)C1(Br)CC1   Ea = 38.8 ± 0.6 kcal/mol, energy change +16.8 ± 0.6 kcal/mol
  N[C@H]1O[C@@]1(O)C1(Br)CC1   Ea = 57.5 ± 0.6 kcal/mol, energy change +17.2 ± 0.6 kcal/mol
  N=CC(=O)C1(Br)CC1.O   Ea = 57.5 ± 0.6 kcal/mol, energy change +14.3 ± 0.6 kcal/mol
  N/C(O)=C(\O)C1(Br)CC1   Ea = 78.6 ± 0.7 kcal/mol, energy change +7.3 ± 0.6 kcal/mol
  NC(C(=O)O)C1(Br)CC1   Ea = 108.4 ± 0.6 kcal/mol, energy change -15.0 ± 0.6 kcal/mol